Loss of water: 21 computed examples (gas phase, electronic energies; products apart; closed-shell steps only; machine-learned potential)

reaction energy, barrier in kcal/mol
N=CC(O)CN(O)CC=O | N=CC(O)/C=N/CC=O.O | -24 ± 1 | 62 ± 1
CCNC(C)(O)SC(C)=O | C=C(NCC)SC(C)=O.O | 16 ± 1 | 60 ± 1
NC(F)(F)CNC(O)O | NC(F)(F)CNC=O.O | -2 ± 1 | 39 ± 1
CNC(C)(O)CC(=S)COC | C/N=C(\C)CC(=S)COC.O | 12 ± 1 | 55 ± 1
C=C=C1N[C@H](O)[C@]1(C)O | C=C=C1N=CC1(C)O.O | 21 ± 1 | 60 ± 1
OC1NC=CCS1 | C1=CN=CSC1.O | 8 ± 1 | 50 ± 1
OC1CCCC(Cl)=N1 | ClC1=CCCC=N1.O | 20 ± 1 | 59 ± 1
CC(=C=CO)C(C)F | C#C/C(C)=C(\C)F.O | 9 ± 1 | 74 ± 1
C=NC(S)C(N)(O)O | C=NC(S)C(N)=O.O | -2 ± 1 | 40 ± 1
OCC1=C(O)C1=S | C=C1C(=O)C1=S.O | 24 ± 2 | 45 ± 1
CCCOCN(O)CCC | CCC/N=C/OCCC.O | -34 ± 1 | 65 ± 1
C=C(CS)N(C)O | C=NC(=C)CS.O | -21 ± 1 | 65 ± 1
CC1(O)C/C1=C/Br | CC1=CC/1=C/Br.O | 26 ± 1 | 70 ± 1
CC[C@]1(C)[C@H](C)[C@]1(C)O | C=C1[C@@H](C)[C@@]1(C)CC.O | 23 ± 1 | 76 ± 1
CC(C)[C@H](F)O[C@H](C)O | C=COC(F)C(C)C.O | 21 ± 1 | 71 ± 1
CCNC(C)(O)SC(C)=O | CC/N=C(/C)SC(C)=O.O | 13 ± 1 | 59 ± 1
CC(S)=C(O)O | CC(S)=C=O.O | 17 ± 1 | 51 ± 1
C=C(O)[C@H](C)[C@H](N)CC | C=C=C(C)C(N)CC.O | 32 ± 1 | 94 ± 1
CNOCCO | C=CONC.O | 11 ± 1 | 78 ± 1
CCC(C)(C#N)CCO | C=CC(C)(C#N)CC.O | 11 ± 1 | 68 ± 1
N=CC(O)CN(O)CC=O | N=CC(O)/C=N\CC=O.O | -21 ± 1 | 68 ± 1